Computed reactions, easiest found (electronic energies, gas phase; relative to separate molecules; products apart, ions in contact; closed-shell steps only; machine-learned potential)

**CC(O)C(=C=O)PCPO**
1. C[C@H](O)[C@H]1C(=O)P1CPO; Ea = 56.1 ± 0.7 kcal/mol, ΔE 9.6 ± 0.7 kcal/mol
2. CC=O.O=C=CPCPO; Ea = 61.9 ± 0.7 kcal/mol, ΔE 14.7 ± 0.7 kcal/mol  (loss of acetaldehyde)
3. C=CC(=C=O)PCPO.O; Ea = 67.8 ± 0.7 kcal/mol, ΔE 12.0 ± 0.7 kcal/mol  (loss of water)
4. CC1OC(O)=C1PCPO; Ea = 73.2 ± 0.8 kcal/mol, ΔE 12.4 ± 0.7 kcal/mol
5. CC(O)C1=C(O)P1CPO; Ea = 77.3 ± 0.8 kcal/mol, ΔE 18.9 ± 0.7 kcal/mol
6. O=C1C[C@H](O)[C@H]1PCPO; Ea = 81.2 ± 0.7 kcal/mol, ΔE 2.1 ± 0.7 kcal/mol
7. C.O=C=C(C=O)PCPO; Ea = 89.0 ± 0.7 kcal/mol, ΔE 5.1 ± 0.7 kcal/mol  (loss of methane)

* * *

**C/C(O)=N\CCN**
1. CC(=O)NCCN; Ea = 33.7 ± 0.5 kcal/mol, ΔE -13.7 ± 0.5 kcal/mol  ([1,3] hydrogen shift)
2. CC1(O)NCCN1; Ea = 60.0 ± 0.5 kcal/mol, ΔE -2.1 ± 0.5 kcal/mol
3. C=N.C=NC(C)O; Ea = 65.6 ± 0.5 kcal/mol, ΔE 37.2 ± 0.5 kcal/mol
4. C.NCCN=C=O; Ea = 84.0 ± 0.5 kcal/mol, ΔE 2.5 ± 0.5 kcal/mol  (loss of methane)
5. C=NC(=C)O.CN; Ea = 84.2 ± 0.5 kcal/mol, ΔE 36.6 ± 0.5 kcal/mol  (loss of methylamine)

* * *

**C=C=CC(O)=C=C**
1. C=C1C=C(O)C1=C; Ea = 27.2 ± 0.4 kcal/mol, ΔE -21.6 ± 0.3 kcal/mol  (ring closure (ring of 4))
2. C#CC1C(C)=C1O; Ea = 52.1 ± 0.3 kcal/mol, ΔE 17.7 ± 0.3 kcal/mol

* * *

**C=C(N)C=S.OC(Cl)CBr**
1. CC(=[NH2+])C=S.O=CCBr.[Cl-]; Ea = 19.9 ± 0.7 kcal/mol, ΔE -0.1 ± 0.7 kcal/mol  (loss of chloride)
2. C[C@](N)(C=S)O[C@H](Cl)CBr; Ea = 33.8 ± 0.7 kcal/mol, ΔE -9.8 ± 0.7 kcal/mol  (addition)
3. C/C(N)=C\SOC(Cl)CBr; Ea = 35.2 ± 0.7 kcal/mol, ΔE -5.0 ± 0.7 kcal/mol  (addition)
4. C/C(N)=C\S[C@H](Br)[C@@H](O)Cl; Ea = 45.8 ± 2.1 kcal/mol, ΔE -18.3 ± 0.7 kcal/mol  (addition)

* * *

**C[C@H]1/C(=N/O)[C@H]1F**
1. C/C=C(\CF)N=O; Ea = 52.5 ± 0.6 kcal/mol, ΔE -12.3 ± 0.5 kcal/mol
2. CC1C=C1N=O.F; Ea = 59.0 ± 0.5 kcal/mol, ΔE 39.7 ± 0.5 kcal/mol  (loss of hydrogen fluoride)
3. C[C@@H]1[C@H](F)[C@H]1N=O; Ea = 60.0 ± 0.5 kcal/mol, ΔE -2.5 ± 0.5 kcal/mol  ([1,3] hydrogen shift)

* * *

**C1[C@@H]2C[C@H]1[SiH2]2.CC(O)CPO**
1. CC(CPO)O[SiH2]C1CCC1; Ea = 23.9 ± 0.8 kcal/mol, ΔE -60.2 ± 0.8 kcal/mol
2. CC(O)CP(O)[SiH2]C1CCC1; Ea = 55.1 ± 0.8 kcal/mol, ΔE -40.0 ± 0.8 kcal/mol
3. C[C@H](CPO)[C@@H]1C[C@H]([SiH2]O)C1; Ea = 56.5 ± 2.1 kcal/mol, ΔE -69.5 ± 0.8 kcal/mol

* * *

**CC[C@]1(C)SNO[C@@H]1C**
1. C/C=C(/C)CC.[O-][NH+]=S; Ea = 38.0 ± 0.7 kcal/mol, ΔE 28.2 ± 0.7 kcal/mol  (retro-[3+2] cycloaddition)

* * *

**O=C(C#CF)C1=CNC1**
1. C=C(C=N)C(=O)C#CF; Ea = 28.2 ± 0.7 kcal/mol, ΔE -14.6 ± 0.6 kcal/mol  (ring opening)
2. N=CC1=C(C#CF)OC1; Ea = 41.8 ± 0.6 kcal/mol, ΔE 6.1 ± 0.7 kcal/mol  ([1,5] shift of a group)
3. [O-]C(=C=CF)C1=C[NH+]=C1; Ea = 59.5 ± 2.1 kcal/mol, ΔE 43.2 ± 2.1 kcal/mol  ([1,5] hydrogen shift)
4. O=C1/C(=C\F)C12C=NC2; Ea = 60.5 ± 0.6 kcal/mol, ΔE 1.7 ± 0.6 kcal/mol
5. O/C(C#CF)=C1/C=NC1; Ea = 76.7 ± 0.6 kcal/mol, ΔE 6.0 ± 0.6 kcal/mol  ([1,5] hydrogen shift)